Calculated reactions and barriers (gas phase, electronic energies; relative to separate molecules; machine-learned potential, ±1.3 kJ/mol)

reactant: CC(=[O:3])[OH:4].C[C:2]1=[CH:1]C1
product: CC([O:3][C:2]1(C)C[CH2:1]1)=[O:4]
bonds: broken O4-H5; formed C1-H5, C2-O3
barrier: 94 kJ/mol
reaction energy: -161 kJ/mol

reactant: CC(=[O:3])[OH:4].C[C:2]1=[CH:1]C1
product: CC([O:3][C@H:1]1C[C@@H:2]1C)=[O:4]
bonds: broken O4-H5; formed C1-O3, C2-H5
barrier: 120 kJ/mol
reaction energy: -153 kJ/mol

reactant: C1C([CH3:2])=[CH:1]1.C[C:3](O)=[O:4]
product: C[C:3](O)([CH:1]1CC1=[CH2:2])[OH:4]
bonds: broken C2-H5; formed C1-C3, H5-O4
barrier: 159 kJ/mol
reaction energy: -53 kJ/mol

reactant: C[C:2]1=[CH:1]C1.OC([CH3:3])=[O:4]
product: C[C@H:2]1C[C@@H:1]1[O:4]C(O)=[CH2:3]
bonds: broken C3-H5; formed C1-O4, C2-H5
barrier: 169 kJ/mol
reaction energy: -49 kJ/mol

reactant: CC1=[CH:1][CH2:2]1.C[C:3](O)=[O:4]
product: CC1=[CH:2][C@@H:1]1[O:4][C@@H:3](C)O
bonds: broken C2-H5; formed C1-O4, H5-C3
barrier: 201 kJ/mol
reaction energy: +33 kJ/mol